Computed reactions, easiest found (gas phase, electronic energies; products apart; closed-shell steps only)

reaction, reaction energy, barrier (kcal/mol)
Fc1ccc(COCC2CO2)cc1>>C=C1C=CC(F)=CC1.O=CC1CO1,35 ± 1,63 ± 1
Fc1ccc(COCC2CO2)cc1>>O=CCCOCc1ccc(F)cc1,-23 ± 1,64 ± 2
Fc1ccc(COCC2CO2)cc1>>FC1=C[C@H]2C(=CC1)CO[C@@H]2[C@H]1CO1,14 ± 1,95 ± 2
NCCOCCO>>C=COCCO.N,12 ± 1,75 ± 1
NCCOCCO>>C=COCCN.O,8 ± 1,75 ± 1
NCCOCCO>>C=CO.NCCO,11 ± 1,78 ± 1
NCCOCCO>>C=O.[CH2-][OH+]CCN,101 ± 1,93 ± 1
NCCOCCO>>CCN.O=CCO,3 ± 1,94 ± 2
NCCOCCO>>C=O.COCCN,21 ± 1,105 ± 1
[SiH3]COCOc1ccccc1>>C[SiH2]OCOc1ccccc1,-49 ± 1,61 ± 1
[SiH3]COCOc1ccccc1>>[SiH3]OCOCc1ccccc1,-34 ± 1,93 ± 1
CS(=O)(=O)COCc1ccco1>>C=C1CC=CO1.CS(=O)(=O)C=O,28 ± 1,51 ± 1
CS(=O)(=O)COCc1ccco1>>C=S(=O)(O)COCc1ccco1,47 ± 1,64 ± 1
CS(=O)(=O)COCc1ccco1>>C=S1(=O)COCC2OC=CC2O1,54 ± 1,86 ± 1
CS(=O)(=O)COCc1ccco1>>C=S(C)(=O)O.O=Cc1ccco1,47 ± 1,87 ± 1
CS(=O)(=O)COCc1ccco1>>CS1(=O)=COCC2OC=CC2O1,66 ± 1,89 ± 1
CS(=O)(=O)COCc1ccco1>>CS(=O)(=O)COCC=C=CC=O,32 ± 1,98 ± 1
Cc1ccc(COCP(C)C)cc1>>CP(C)COCC1=C[C@H]2C[C@H]2C=C1,37 ± 1,88 ± 2
CC(=O)COCBr>>CC1(Br)COCO1,-3 ± 1,52 ± 1
CC(=O)COCBr>>C=C(C)O.O=CBr,10 ± 1,60 ± 1
CC(=O)COCBr>>C/C(O)=C\OCBr,11 ± 1,68 ± 1
CC(=O)COCBr>>Br.O=C1CCOC1,5 ± 1,72 ± 1
CC(=O)COCBr>>C=O.CC(=O)CBr,13 ± 1,72 ± 1
CC(=O)COCBr>>C=C(O)COCBr,11 ± 1,76 ± 1
CC(=O)COCBr>>C[C@H]1O[C@H]1OCBr,20 ± 1,79 ± 1
CC(=O)COCBr>>C.O=C=COCBr,40 ± 1,92 ± 1